Computed reactions, easiest found (electronic energies, gas phase; relative to separate molecules; ±0.6 kcal/mol)

{"reactant": "C[Si](C)(C)CN=C=O.Cl", "reactions_kcal_mol": [{"product": "C[Si](C)(C)CNC(=O)Cl", "barrier": 17.6, "reaction_energy": -15.8, "type": "addition"}, {"product": "C[Si](C)(C)C/N=C(/O)Cl", "barrier": 23.2, "reaction_energy": 0.6, "type": "addition"}]}